Computed reactions, easiest found (gas phase, electronic energies; products apart; closed-shell steps only; ±0.6 kcal/mol)

From CN/C(=C/N)P(C)ON

| product | reaction energy (kcal/mol) | barrier (kcal/mol) |
|---|---|---|
| C.CN/C(C=N)=P\ON | 15.1 | 60.6 |
| CNC(CN)=P1(C)NO1 | 27.2 | 61.9 |
| C/N=C(/CN)P(C)ON | 1.2 | 71.9 |